Loss of ethanol: 6 computed examples (gas phase, no zero-point energy; products apart; closed-shell steps only; from a machine-learned potential, ±0.6 kcal/mol)

barrier, reaction energy in kcal/mol
CC#CC(P)OCC → CC#CC=P.CCO: 50.0, +9.6
CC#C[C@](C)(O)[C@H](N)OCC → CC#CC(C)(O)C=N.CCO: 56.3, +17.6
CCO[C@H](NC)[C@@H](C)Cl → C/N=C\C(C)Cl.CCO: 59.6, +18.4
CCO[C@]1(N)[C@@H](F)N1C → CCO.CN1C(=N)C1F: 61.2, +25.4
CC#CC(P)OCC → C=C=C=CP.CCO: 72.8, +23.2
CCC(C)C(N)(N)CCO → CCC(C)C(=N)N.CCO: 83.6, +5.7